Computed reactions, easiest found (gas phase, electronic energies; reactants and products apart; closed-shell steps only; machine-learned potential)

C=C(C)OF.N[C@H]1C[C@H]1NF

| product | barrier (kJ/mol) | reaction energy (kJ/mol) |
|---|---|---|
| CC(=O)CCC(C=N)NF.F | 75 ± 9 | -464 ± 3 |

---

C=CC(=O)/C(Cl)=C\N

| product | barrier (kJ/mol) | reaction energy (kJ/mol) |
|---|---|---|
| C=C/C(O)=C(\Cl)C=N | 35 ± 2 | +19 ± 2 |
| C[C@H]1C(=O)[C@@]1(Cl)C=N | 270 ± 2 | +139 ± 2 |
| C=CC(=O)C#CN.Cl | 342 ± 2 | +167 ± 2 |
| C#C.NCC(Cl)=C=O | 392 ± 2 | +264 ± 2 |

---

C/C=N/N=C/C.FC1CNC=N1

| product | barrier (kJ/mol) | reaction energy (kJ/mol) |
|---|---|---|
| C/C=N/N[C@H](C)N1C=NC[C@@H]1F | 147 ± 4 | -70 ± 4 |
| C/C=N/N[C@H](C)[C@@H]1N=C(F)CN1 | 199 ± 4 | -53 ± 4 |

---

C=C(C)C1=N[C@]12C[C@]2(C)OC

| product | barrier (kJ/mol) | reaction energy (kJ/mol) |
|---|---|---|
| C=C(C)[C]/N=C1\CC1(C)OC | 258 ± 9 | +75 ± 3 |
| C=C(C)C1=NC12CC2=C.CO | 333 ± 3 | +121 ± 3 |

---

N[C@H]1COCCO[C@]1(O)F

| product | barrier (kJ/mol) | reaction energy (kJ/mol) |
|---|---|---|
| F.NC1COCCOC1=O | 162 ± 3 | +21 ± 3 |
| NC(COCCO)C(=O)F | 184 ± 3 | +13 ± 3 |
| [O-][C@](O)(F)[C@@H]1COCC[NH2+]1 | 280 ± 3 | +89 ± 3 |
| C=COCC(N)C(O)(O)F | 312 ± 3 | +12 ± 3 |
| OC[C@@H]1NCCO[C@]1(O)F | 329 ± 3 | -27 ± 3 |
| N/C(COCCO)=C(/O)F | 348 ± 3 | +93 ± 3 |

---

COC(C)(CCCl)CON

| product | barrier (kJ/mol) | reaction energy (kJ/mol) |
|---|---|---|
| C=CC(C)(CON)OC.Cl | 238 ± 3 | +79 ± 3 |
| COC(C)(C=O)CCCl.N | 247 ± 9 | -135 ± 3 |
| C/C(=C\ON)CCCl.CO | 302 ± 3 | +60 ± 3 |

---

CC1=NCc2c[nH]c(N=S)c21

| product | barrier (kJ/mol) | reaction energy (kJ/mol) |
|---|---|---|
| CC1=NCC2=C1C(N=S)=NC2 | 242 ± 9 | +105 ± 9 |
| CC1=NCC2=C1C(N=S)N=C2 | 255 ± 9 | +127 ± 9 |
| C=C1[N-]Cc2c[nH]c([NH+]=S)c21 | 267 ± 9 | +122 ± 10 |
| C1=C2CN=C3CSN=C(N1)C23 | 402 ± 9 | +8 ± 9 |
| CS/N=C1/NC=C2CN=C=C21 | 427 ± 9 | +233 ± 9 |

---

C=C1OC(O)(OC)C1=C

| product | barrier (kJ/mol) | reaction energy (kJ/mol) |
|---|---|---|
| C=C(O)C(=C)C(=O)OC | 98 ± 2 | -123 ± 2 |
| C=C1OC(=O)C1=C.CO | 173 ± 2 | +16 ± 2 |